Loss of hydrogen, calculated (gas phase, electronic energies; products apart; closed-shell steps only; from a machine-learned potential, ±0.4 kcal/mol)

(reaction energy; kcal/mol)
NC1=C(S)C1>>NC1=CC1=S.[H][H]  +14.9
NC1=C(S)C1>>N=C1CC1=S.[H][H]  +33.0
CC(C)=C1NN1>>C=C(C)C1=NN1.[H][H]  +32.4
CCNC(S)NCC>>CCNC(=S)NCC.[H][H]  +5.5
CCNPN>>CC/N=P\N.[H][H]  +25.8
C[BH2-]OC(=[OH+])C[SiH3]>>CBOC(=O)C[SiH3].[H][H]  -5.5
CB(N)CCO>>CB(N)CC=O.[H][H]  +21.4
CC(C)[SiH](C)C(C)C>>CC(C)[Si@@]1(C)C[C@@H]1C.[H][H]  +44.1
C=C[SiH2]N(C)N>>C=C[SiH]1CN1N.[H][H]  +49.6
[C-]#[N+]C(=O)C=N>>[C-]#[N+]C(=O)C#N.[H][H]  +28.5